Computed reactions and their energies (gas phase, electronic energies; relative to separate molecules; products apart, ions in contact; closed-shell steps only; ±0.7 kcal/mol)

From C=C/C(C)=[O+]\[BH2-]C
- CBO/C(C)=C\C: energy change -42 kcal/mol
- BO/C(C)=C\CC: energy change -28 kcal/mol

From CC(=O)OCOS(=O)(=O)[O-]
- C=O.CC(=O)OS(=O)(=O)[O-]: energy change +10 kcal/mol
- CC(=O)OC=O.O=[SH](=O)[O-]: energy change +3 kcal/mol
- C=C=O.O=S(=O)([O-])OCO: energy change +28 kcal/mol

From CC(C)(C)COS(=O)(=O)[O-]
- CC(C)(C)C=O.O=S([O-])O: energy change +18 kcal/mol
- CC(C)(C)C=O.O=[SH](=O)[O-]: energy change +14 kcal/mol
- C=C(C)C.COS(=O)(=O)[O-]: energy change +20 kcal/mol
- CCC(C)COS(=O)(=O)[O-]: energy change +3 kcal/mol

From Cl[C@]12C[C@H](O1)P(Br)O2
- O=PC(Br)CC(=O)Cl: energy change -14 kcal/mol
- O=C(Cl)C/C=[P+](\[O-])Br: energy change -16 kcal/mol
- C=C(Cl)OP(Br)C=O: energy change +2 kcal/mol

From C#CC(=C)C#N.OC1NNCO1
- C=C=C(C#N)COC1NNCO1: energy change -15 kcal/mol
- C=C(C#N)C(=C)[C@H]1NN[C@@H](O)O1: energy change -43 kcal/mol

From CC1(O)CC=C(F)N1N
- CC(=O)CC/C(F)=N/N: energy change -12 kcal/mol
- CC(=O)C/C=C(/F)NN: energy change +4 kcal/mol
- C=C(O)CC/C(F)=N/N: energy change 0 kcal/mol
- CC1(O)CCC(F)=[N+]1[NH-]: energy change +11 kcal/mol

From C#CCCO[N+](=O)[O-]
- C#CCC=O.O=NO: energy change -17 kcal/mol
- C#CC=C.O=[N+]([O-])O: energy change +15 kcal/mol

From C=C(C)C1=NC1.CSCNC=N
- CSC/N=C\NC(C)(C)C1=NC1: energy change -6 kcal/mol
- CSC/N=C\NCC(C)C1=NC1: energy change -9 kcal/mol